Loss of acetylene: 6 computed examples (electronic energies, gas phase; products apart; closed-shell steps only)

reaction energy, barrier in kJ/mol
C#CC(C)(O)CONCC>>C#C.CCNOCC(C)=O  +64 ± 3  341 ± 3
C=CCC(=O)[S+](C)[BH2-]C>>C#C.C=C(O)[S+](C)[BH2-]C  +212 ± 3  321 ± 3
C#C[C@@](C)(CC)[C@H](C)CC>>C#C.CC/C(C)=C(\C)CC  +107 ± 2  415 ± 2
C=CC(Cl)(CC)C(C)=O>>C#C.CC/C(Cl)=C(/C)O  +207 ± 3  312 ± 3
C=CCC(C)OCC>>C#C.CCOC(C)C  +156 ± 1  479 ± 2
C=COC(=O)OCF>>C#C.O=C(O)OCF  +113 ± 2  241 ± 2